Calculated reactions (gas phase, electronic energies; ±0.02 eV)

From C=C=C(C)/N=N\C
1. C=C/C(C)=N\N=C; Ea = 1.03 eV  ([1,5] hydrogen shift)
2. C#C/C(C)=N\NC; Ea = 1.34 eV  ([1,5] hydrogen shift)
3. C=C1C(C)=NN1C; Ea = 1.64 eV  (ring closure (ring of 4))
4. C=NN1C(C)=C1C; Ea = 2.12 eV
5. C=C=C(C)[N-][NH+]=C; Ea = 2.61 eV  ([1,2] hydrogen shift)